Computed reactions, easiest found (gas phase, electronic energies; reactants and products apart)

product, barrier, reaction energy (kcal/mol)

Start: CC/C(C)=N\N
C/C=C(/C)[N-][NH3+]	51.4 ± 0.4	+46.0 ± 0.4
C=C(CC)NN	65.7 ± 0.4	+8.9 ± 0.4
C.C=C(C)N=N	73.3 ± 0.4	+27.1 ± 0.4
CC.CC#[N+][NH-]	83.8 ± 0.4	+45.3 ± 0.4


Start: C[C@]12OC[C@@]1(N)S2
CC(=S)C1(N)CO1	28.0 ± 0.5	-1.0 ± 0.5
CC1(N)OCC1=S	33.8 ± 0.5	-7.3 ± 0.5
CC(=O)C1(N)CS1	36.5 ± 0.5	-28.3 ± 0.5
CC(=S)OC[C]N	39.3 ± 2.1	+12.8 ± 0.5
C=C1OCC1(N)S	41.6 ± 0.5	+1.2 ± 0.5
CC1(S)OC=C1N	48.9 ± 0.5	+3.6 ± 0.5
CC1(S)OCC1=N	56.7 ± 0.5	-4.6 ± 0.5


Start: C=C(NC)ON.C=NNPNC
C=NNP(NC)C(C)(NC)ON	32.1 ± 0.8	-21.9 ± 0.8


Start: CN1C/C1=N\Cl.N=CC(O)=C=O
CN1CC12NC=C(O)C(=O)N2Cl	20.2 ± 0.8	-55.7 ± 0.8